CCOS(C)(=O)=O with 16 partners: lowest calculated barriers found (gas phase, no zero-point energy; reactants and products apart; closed-shell steps only)

- formaldehyde oxide → CCOS1(C)(=O)OCOO1 (barrier 9.2 ± 0.7 kcal/mol, reaction energy -5.6 ± 0.7 kcal/mol)
- methylborane → CBCCOS(C)(=O)=O.[H][H] (barrier 24.6 ± 0.6 kcal/mol, reaction energy +2.4 ± 0.6 kcal/mol)
- nitrone → CCOS1(C)(=O)OCN(C)O1 (barrier 38.4 ± 0.8 kcal/mol, reaction energy +27.1 ± 0.8 kcal/mol)
- methanol → CCOS(C)(=O)(O)OC (barrier 41.7 ± 0.6 kcal/mol, reaction energy +36.7 ± 0.6 kcal/mol)
- methanethiol → CCOS(C)(=O)(O)SC (barrier 43.2 ± 0.6 kcal/mol, reaction energy +41.5 ± 0.6 kcal/mol)
- water → CCOS(C)(=O)(O)O (barrier 44.2 ± 0.6 kcal/mol, reaction energy +38.5 ± 0.6 kcal/mol)
- 1,3-butadiene → C=C[C@H]1C[C@@H]1C.CS(=O)(=O)O (barrier 44.4 ± 0.8 kcal/mol, reaction energy -0.2 ± 0.8 kcal/mol)
- hydrazoic acid → CCOS1(C)(=O)NO1.N#N (barrier 44.4 ± 2.1 kcal/mol, reaction energy +28.8 ± 0.7 kcal/mol)
- vinyl alcohol → CCOS(C)(=O)(O)CC=O (barrier 45.1 ± 0.7 kcal/mol, reaction energy +35.0 ± 0.8 kcal/mol)
- hydrogen bromide → CCBr.CS(=O)(=O)O (barrier 49.2 ± 0.6 kcal/mol, reaction energy -4.8 ± 0.6 kcal/mol)
- hydrogen fluoride → CCF.CS(=O)(=O)O (barrier 49.7 ± 0.6 kcal/mol, reaction energy +3.1 ± 0.6 kcal/mol)
- pyrrole → CCOS(C)(=O)(O)n1cccc1 (barrier 52.2 ± 0.8 kcal/mol, reaction energy +46.2 ± 0.8 kcal/mol)
- diazomethane → C#[N+][NH-].C=C.CS(=O)(=O)O (barrier 52.8 ± 0.7 kcal/mol, reaction energy +42.8 ± 0.8 kcal/mol)
- methylamine → CCOS(C)(=O)(O)NC (barrier 53.4 ± 0.7 kcal/mol, reaction energy +42.9 ± 0.6 kcal/mol)
- hydrazine → CCOS(C)(=O)(O)NN (barrier 53.5 ± 0.6 kcal/mol, reaction energy +39.3 ± 0.6 kcal/mol)
- performic acid → C=S(=O)(OCC)OC(O)OO (barrier 53.6 ± 0.8 kcal/mol, reaction energy +48.3 ± 0.8 kcal/mol)